Computed reactions, easiest found (electronic energies, gas phase; reactants and products apart; closed-shell steps only; machine-learned potential)

reaction, barrier, reaction energy (kJ/mol)
C=C1OC=C1Br.N#CCC(=N)Cl>>N#CC[C@]1(Cl)NCC2=C(Br)[C@H]1O2,147 ± 4,35 ± 4
C=C1OC=C1Br.N#CCC(=N)Cl>>C=C1O[C@H](N=C=CC(=N)Cl)[C@H]1Br,148 ± 4,-54 ± 4
C=C1OC=C1Br.N#CCC(=N)Cl>>N=C(Cl)CC1=NCC2=C(Br)C1O2,156 ± 4,49 ± 4
C=C1OC=C1Br.N#CCC(=N)Cl>>CC1(N/C(Cl)=C\C#N)OC=C1Br,156 ± 4,-104 ± 4
C=C1OC=C1Br.N#CCC(=N)Cl>>N#C/C=C(/Cl)NCC1OC=C1Br,183 ± 4,-83 ± 4
C=C=C=C[C@H](S)[C@@H](C)O>>C#CC=C.CC(O)C=S,161 ± 3,66 ± 3
C=C=C=C[C@H](S)[C@@H](C)O>>C=CC1=C[C@H](S)[C@@H](C)O1,230 ± 3,-155 ± 3
C=C=C=C[C@H](S)[C@@H](C)O>>CC#C/C=C(\S)C(C)O,269 ± 3,-61 ± 3
C=C=C=C[C@H](S)[C@@H](C)O>>C[C@H]1OCC#CC[C@@H]1S,295 ± 3,36 ± 3
C=C=C=C[C@H](S)[C@@H](C)O>>C=C=C=CC(S)C=C.O,303 ± 3,71 ± 3
C=C=C=C[C@H](S)[C@@H](C)O>>C=C=C1C[C@@H]([C@@H](C)O)S1,323 ± 3,-46 ± 3
C=C=C=C[C@H](S)[C@@H](C)O>>C=C=C=CC=S.CCO,324 ± 3,90 ± 3
C[C@H](F)C1=CCOC[C@@]1(C)F>>C=C1COCC=C1C(C)F.F,247 ± 3,59 ± 3
C[C@H](F)C1=CCOC[C@@]1(C)F>>CC1=C(C(C)F)C=COC1.F,263 ± 3,37 ± 3
C[C@H](F)C1=CCOC[C@@]1(C)F>>CC1=COCC=C1C(C)F.F,270 ± 3,40 ± 3
C[C@H](F)C1=CCOC[C@@]1(C)F>>C/C=C1\C=COCC1(C)F.F,302 ± 3,20 ± 3
C[C@H](F)C1=CCOC[C@@]1(C)F>>C=C[C@@H]([C@H](C)F)[C@](C)(F)C=O,305 ± 3,31 ± 3
C[C@H](F)C1=CCOC[C@@]1(C)F>>C[C@@]1(F)COC[C@H]2C[C@H](F)[C@@H]21,354 ± 9,66 ± 3
C[C@H](F)C1=CCOC[C@@]1(C)F>>CC(F)/C(=C/C=O)C(C)(C)F,402 ± 9,0 ± 3
CCC/C(N=O)=C(\C)F>>C=C(F)/C(CCC)=N/O,348 ± 3,-54 ± 3
CCC/C(N=O)=C(\C)F>>C=C(F)C(=C)N=O.CC,355 ± 3,110 ± 3
C/C=C(/O)N=S.N=C1CCBS1>>CC(/N=C1/CCBS1)/C(O)=N\S,82 ± 9,-137 ± 9
C/C=C(/O)N=S.N=C1CCBS1>>C/C=C(/O)NSNC1=CCBS1,127 ± 9,-81 ± 9
C/C=C(/O)N=S.N=C1CCBS1>>C[C@H](/C(O)=N\S)[C@H]1CBSC1=N,150 ± 9,-160 ± 9
C/C(S)=C1\C(=O)N(O)C2NN12>>C/C(S)=C1/N=C(N)N(O)C1=O,131 ± 9,-227 ± 3
C/C(S)=C1\C(=O)N(O)C2NN12>>C/C(S)=C1/NC(=N)N(O)C1=O,135 ± 9,-195 ± 3
C/C(S)=C1\C(=O)N(O)C2NN12>>CC(=S)C1=NC(N)N(O)C1=O,138 ± 3,-135 ± 3
C/C(S)=C1\C(=O)N(O)C2NN12>>CC(=S)C1=C(O)N(O)C2NN12,318 ± 4,36 ± 3
CN1C(=O)[C@H]2COC[C@H]21>>C1=CCOC1.CN=C=O,237 ± 3,78 ± 3
CN1C(=O)[C@H]2COC[C@H]21>>C=N[C@@H]1COC[C@@H]1C=O,343 ± 3,86 ± 3
CN1C(=O)[C@H]2COC[C@H]21>>C/N=C1\COCC1C=O,512 ± 4,66 ± 3
C[C@@](F)(Cl)[C@@](C)([SiH3])P>>C/C(P)=C(\C)Cl.F[SiH3],146 ± 2,-80 ± 2
C[C@@](F)(Cl)[C@@](C)([SiH3])P>>C=C(F)C(C)([SiH3])P.Cl,185 ± 2,81 ± 2
C[C@@](F)(Cl)[C@@](C)([SiH3])P>>C=C(Cl)C(C)([SiH3])P.F,249 ± 2,68 ± 2
C[C@@](F)(Cl)[C@@](C)([SiH3])P>>C/C([SiH3])=C(/C)Cl.FP,258 ± 2,27 ± 2
C[C@@](F)(Cl)[C@@](C)([SiH3])P>>CC(=P)C(C)(F)Cl.[SiH4],284 ± 2,117 ± 2
C[C@@](F)(Cl)[C@@](C)([SiH3])P>>C[C@H]([SiH2]P)[C@](C)(F)Cl,354 ± 9,-54 ± 2